Lowest calculated barriers found (gas phase, no zero-point energy; reactants and products apart; closed-shell steps only; machine-learned potential, ±0.7 kcal/mol)

reaction, barrier, reaction energy (kcal/mol)
CS(=O)(=O)c1ccccn1.NO >> CS(=O)(=O)c1ccccn1.[NH3+][O-]  44.9  24.5
C#Cc1ccccn1.NO >> C=C(ON)c1ccccn1  50.0  -34.5
C#Cc1ccccn1.NO >> C=C=C1N=CC=CC1NO  63.3  10.4
C#Cc1ccccn1.NO >> C#CC1(NO)CC=CC=N1  63.4  12.0
C#Cc1ccccn1.NO >> NOC=C=C1CC=CC=N1  65.8  14.8